Lowest calculated barriers found (gas phase, electronic energies; products apart; closed-shell steps only)

product, barrier, reaction energy (kcal/mol)

From C=CC1(CO)CCCN1
C[C@@H]1N2CCC[C@@]12CO	75.0 ± 2.1	5.1 ± 0.6
C1CNC2(C1)CCOC2	79.4 ± 0.6	-6.3 ± 0.6
C=CC1CCCN1.C=O	92.2 ± 0.6	24.3 ± 0.6
C=C.OCC1=NCCC1	103.7 ± 0.7	14.1 ± 0.6
C=CC(CC)(CO)N=C	110.5 ± 0.7	16.3 ± 0.6